Lowest calculated barriers found (gas phase, no zero-point energy; relative to separate molecules; from a machine-learned potential, ±1 kcal/mol)

**C=C(C)OC=N.O=c1so/c(=N/O)s1**

| product | barrier (kcal/mol) | reaction energy (kcal/mol) | kind |
|---|---|---|---|
| C=C(C)O[C@H](N)[C@]1(N=O)OSC(=O)S1 | 27.4 | +1.8 | addition |
| CC(C)(OC=N)O/N=c1/osc(=O)s1 | 40.1 | -24.2 | addition |